Lowest calculated barriers found (electronic energies, gas phase; products apart; closed-shell steps only; from a machine-learned potential)

FC1(Cl)CCCS1

| product | reaction energy (kJ/mol) | barrier (kJ/mol) | kind |
|---|---|---|---|
| Cl.FC1=CCCS1 | 86 ± 2 | 173 ± 2 | loss of hydrogen chloride |
| ClC1=CCCS1.F | 59 ± 2 | 235 ± 2 | loss of hydrogen fluoride |
| F[C@H]1SCC[C@H]1Cl | 0 ± 2 | 314 ± 2 |  |
| C=CCC(F)(S)Cl | 82 ± 2 | 343 ± 9 |  |
| FCCCC(=S)Cl | 59 ± 2 | 354 ± 2 |  |
| FC1(CCl)CCS1 | 56 ± 2 | 366 ± 2 |  |

CB1CCCN=C1C

| product | reaction energy (kJ/mol) | barrier (kJ/mol) | kind |
|---|---|---|---|
| C=CC/N=C(/C)BC | 114 ± 2 | 128 ± 2 |  |
| C[B-]1(C)C#[N+]CCC1 | 75 ± 2 | 219 ± 2 | [1,2] shift of a group |
| C=C1NCCCB1C | 2 ± 2 | 257 ± 2 | [1,3] hydrogen shift |
| CC1(C)B2CCCN21 | 93 ± 2 | 293 ± 2 |  |
| C=CB(C)C(C)N=C | 97 ± 2 | 341 ± 2 |  |

C=C(C)CC(O)(O)c1ccc(F)cc1

| product | reaction energy (kJ/mol) | barrier (kJ/mol) | kind |
|---|---|---|---|
| C=C(C)CC(=O)O.Fc1ccccc1 | 6 ± 4 | 329 ± 4 |  |